Computed reactions, easiest found (gas phase, electronic energies; relative to separate molecules; products apart, ions in contact; closed-shell steps only)

# CC(C)(F)/C=C1/CCCO1

| product | barrier (kcal/mol) | reaction energy (kcal/mol) | kind |
|---|---|---|---|
| CC(C)=C=C1CCCO1.F | 68.3 ± 0.7 | 30.9 ± 0.7 | loss of hydrogen fluoride |
| C=CCC(=O)CC(C)(C)F | 70.0 ± 2.1 | -0.9 ± 0.7 |  |
| CC(C)(F)C#CCCCO | 104.9 ± 0.7 | 26.9 ± 0.7 |  |

# C[C@H]1CC(C)(C)O[C@]1(F)Cl

| product | barrier (kcal/mol) | reaction energy (kcal/mol) | kind |
|---|---|---|---|
| CC1=C(F)OC(C)(C)C1.Cl | 36.9 ± 0.7 | 23.4 ± 0.7 | loss of hydrogen chloride |
| C=C(C)C[C@H](C)[C@@](O)(F)Cl | 59.8 ± 0.7 | 13.0 ± 0.7 |  |
| CC(CC(C)(C)F)C(=O)Cl | 70.0 ± 0.7 | -0.9 ± 0.7 |  |
| CC(C)=C[C@H](C)[C@@](O)(F)Cl | 75.1 ± 0.7 | 12.3 ± 0.7 |  |
| C/C(CC(C)(C)O)=C(/F)Cl | 95.0 ± 0.7 | 22.2 ± 0.7 |  |

# C=C/N=C(/C)S.CN1C=C1N=O

| product | barrier (kcal/mol) | reaction energy (kcal/mol) | kind |
|---|---|---|---|
| C=C/N=C(/C)[S-].CN1CC1=[N+]=O | 8.3 ± 2.2 | -13.3 ± 2.2 | hydrogen transfer between molecules |
| C/C(S)=N/[C@H]1CON=C2[C@H]1N2C | 9.2 ± 0.8 | -64.9 ± 0.9 | [4+2] cycloaddition |
| C=C[N-][C@](C)(S)[C@@H]1C(=[N+]=O)N1C | 19.7 ± 2.2 | -19.8 ± 2.2 | addition |

# C=C[SiH2]C1=C=CC(N)SO1

| product | barrier (kcal/mol) | reaction energy (kcal/mol) | kind |
|---|---|---|---|
| C=C[SiH2]C#CC1C(N)S1=O | 7.6 ± 0.7 | -16.5 ± 0.7 | [2,3] sigmatropic shift |
| C=C[SiH2]C12O[S+]1/C2=C\[CH-]N | 23.4 ± 2.1 | -24.8 ± 0.7 |  |
| C#CC(=O)[SiH2]C=C.NC=S | 25.6 ± 0.7 | -12.1 ± 0.7 | retro-[4+2] cycloaddition |
| C=C[SiH2]C1=C2CC2(N)SO1 | 57.8 ± 0.8 | 2.4 ± 0.7 |  |

# C/C(F)=C(/Cl)C#CBr

| product | barrier (kcal/mol) | reaction energy (kcal/mol) | kind |
|---|---|---|---|
| C=C(F)C(Cl)=C=CBr | 49.0 ± 0.6 | -2.7 ± 0.6 | [1,5] hydrogen shift |
| CC(F)=C=C=C(Cl)Br | 69.6 ± 0.6 | 7.3 ± 0.6 | [1,3] shift of a group |
| C=C=C(Cl)C#CBr.F | 81.3 ± 0.6 | 30.3 ± 0.6 | loss of hydrogen fluoride |

# CCC1(F)C=CC=C1F

| product | barrier (kcal/mol) | reaction energy (kcal/mol) | kind |
|---|---|---|---|
| CCC1=CC=CC1(F)F | 43.9 ± 0.6 | -8.3 ± 0.6 | [1,5] shift of a group |
| CCC1C=CC(F)=C1F | 49.7 ± 0.6 | 1.3 ± 0.6 | [1,5] shift of a group |
| CCC1=C(F)C=CC1F | 53.3 ± 0.7 | -0.7 ± 0.6 | [1,5] shift of a group |
| C=C.FC1=CCC=C1F | 56.8 ± 0.6 | 25.2 ± 0.6 | loss of ethylene |
| F[C@]12CC=C[C@@]1(F)CC2 | 58.7 ± 2.1 | -3.1 ± 0.6 |  |
| F[C@H]1C=C[C@@H]2CC[C@]12F | 60.6 ± 2.1 | 0.6 ± 0.6 |  |

# CSC1=NC(=O)CC12CO2

| product | barrier (kcal/mol) | reaction energy (kcal/mol) | kind |
|---|---|---|---|
| CSC1=NC(=O)CC1C=O | 54.3 ± 2.1 | -20.9 ± 0.7 |  |
| CSC1=NC(=O)C=C1CO | 62.1 ± 0.7 | -7.8 ± 0.7 |  |
| CSC1=NC(O)=CC12CO2 | 76.8 ± 0.7 | 15.2 ± 0.7 | [1,3] hydrogen shift |
| CSC(=N)C1(C=C=O)CO1 | 87.4 ± 0.7 | 26.1 ± 0.7 |  |

# CCN(Cl)C(C)(N)O

| product | barrier (kcal/mol) | reaction energy (kcal/mol) | kind |
|---|---|---|---|
| CC(N)=O.CCNCl | 35.6 ± 0.6 | -1.5 ± 0.6 |  |
| CCN(Cl)C(C)=O.N | 36.7 ± 0.6 | -1.6 ± 0.6 | loss of ammonia |
| CCN(Cl)C(C)=N.O | 46.1 ± 0.6 | 9.0 ± 0.6 | loss of water |
| CCN(C)C(N)=O.Cl | 47.0 ± 0.6 | -32.0 ± 0.6 | loss of hydrogen chloride |
| C/C=[NH+]/C(C)(N)O.[Cl-] | 49.2 ± 0.6 | -26.8 ± 0.6 | loss of chloride |
| CC(=N)O.CCNCl | 50.6 ± 0.6 | 9.1 ± 0.6 |  |
| C/C=N/C(C)(N)O.Cl | 54.0 ± 0.6 | -15.0 ± 0.6 | loss of hydrogen chloride |
| C/C=N\C(C)(N)O.Cl | 59.6 ± 2.1 | -10.1 ± 0.6 | loss of hydrogen chloride |
| C[C@H](Cl)N[C@](C)(N)O | 62.1 ± 0.6 | -32.2 ± 0.6 |  |